Isomers, calculated energies in kcal/mol (electronic energies, gas phase; best shapes found; machine-learned potential)

O=C1SCC(F)(Br)S1 < O=C1SC(F)(CBr)S1 < O=C(F)SCC(=S)Br < O=C(Br)SCC(F)=S < O=C(S)S/C=C(/F)Br < O=C=[S+]C(F)(Br)C[S-]
0, 5 ± 1, 9 ± 1, 12 ± 1, 22 ± 1, 71 ± 2

CNSN=C=O < CNC(=O)N=S < C/N=C(/O)N=S < C/N=C(\[O-])[NH+]=S
0, 14 ± 2, 30 ± 2, 36 ± 2

O=C(O)CC1CN=NN1 < O=C(O)CC1CNN=N1 < OC(O)=CC1CNN=N1 < OC1(O)CC2CN1N=N2 < O=C(O)CC1C=[NH+][N-]N1
0, 1 ± 1, 23 ± 1, 26 ± 1, 33 ± 1

NC(=O)Cc1ccc(Cl)cc1 < N=C(O)Cc1ccc(Cl)cc1 < N=C1CC2(C=CC(Cl)=CC2)O1
0, 11 ± 1, 52 ± 1

C#CC12CCP(OC[SiH2]1)O2 < C#C[C@@]12CCP(O1)[C@H](O)[SiH2]2 < C=C=C(CCP=O)[SiH2]C=O ≈ C(=CC1O[SiH2]1)=C1CCPO1 < C#CC1([SiH2]C=O)CCPO1 ≈ C#C/C(=C\CPO)[SiH2]C=O < C=C1[C@@H]2C[C@@]1([SiH2]C=O)OP2
0, 17 ± 1, 24 ± 1, 24 ± 1, 33 ± 1, 33 ± 1, 35 ± 1

NC1B(P)CCC1=O < N=C/C(O)=C\CBP < N=CC1(O)CCB1P < N/C=C(\O)CCB=P
0, 25 ± 1, 28 ± 1, 30 ± 1

C/C([O-])=C\C(=O)CC1CCC1 < CC/C=C\C=C(\[O-])CC(C)=O < CC(=O)C/C([O-])=C/C1CCC1 < C=CC[CH-]CC(=O)CC(C)=O < CC(=O)CC(=O)C[C-]1CCC1
0, 2 ± 1, 15 ± 1, 49 ± 1, 54 ± 1

C=C/C(NC)=[N+](/C)C[S-] < C=C=C(NC)N(C)CS < C=C=C(NC)[NH+](C)C[S-]
0, 4 ± 1, 25 ± 1

NC(=O)CO < N=C(O)CO < NC1(O)CO1
0, 13 ± 1, 33 ± 1

CC/N=C(\C)CON < CCN/C(C)=C\ON < CCNC1(C)CON1
0, 3 ± 1, 8 ± 1